Calculated relative energies of isomers, kcal/mol (electronic energies, gas phase; best shapes found)

CC1(CN)CN1SOC(=O)F < C/C(CCC(=O)F)=[N+](/N)S[O-] < CC1(N(N)SOC(=O)F)CC1 < CC1(N2NC(O)(F)OS2)CC1
0.0, 5.8 ± 0.8, 8.0 ± 0.8, 19.8 ± 0.8

CBN=C=S < B1CSC=N1 < B1CS[C]N1 < BCSC#N < N=C1C2[BH2-][S+]12
0.0, 12.4 ± 0.4, 30.0 ± 0.4, 48.9 ± 0.3, 56.9 ± 0.3

CC1C=COC1=O < C=CC(=O)/C=C\O < CC(C=O)C=C=O < C[C@H]1C(=O)[C@H]1C=O < CC1C(=O)/C1=C\O
0.0, 13.3 ± 0.4, 22.3 ± 0.4, 41.2 ± 0.4, 53.3 ± 0.4

F[C@H]1[C@H]2CCO[C@]1(S)C[SiH2]2 < F[C@]12CCCO[C@@]1(C[SiH3])S2 < FC1=CCCOC1(S)C[SiH3] < OCC/C=C(/F)C(=S)C[SiH3] < C=C/C=C(/F)C(O)(S)C[SiH3] < OCC/C=C(F)\C(S)=C\[SiH3]
0.0, 13.7 ± 0.7, 16.9 ± 0.7, 26.3 ± 0.7, 30.0 ± 0.7, 31.5 ± 0.7

CCC(S)(CS)P(N)O < CC(CS)(CS)P(N)O < CCC(S)(S)CP(N)O
0.0, 0.9 ± 0.6, 1.0 ± 0.6

CC1(C)ONN=C1C(F)S < CC1(C)ONN[C@]12S[C@H]2F < CC1(C)ONN/C1=C(/F)S < CC1(C)ON=[NH+][C-]1C(F)S < CC1(C)O[NH+]=N[C@H]1[C@@H](F)[S-]
0.0, 9.8 ± 0.7, 11.2 ± 0.7, 19.0 ± 0.7, 44.8 ± 2.1